[R]C([O-])C(C)=O ([1,2] shift of a group): computed barriers for 7 substituents R (gas phase, electronic energies; lowest routes found; machine-learned potential)

R = methyl: CC(=O)C(C)[O-] → C[CH-]OC(C)=O

barrier, eV
CC(=O)C([O-])C=O → CC(=O)O/C=C/[O-]: 0.43 ± 0.01
CC(=O)C(C)[O-] → C[CH-]OC(C)=O: 1.43 ± 0.01
CC(=O)C([O-])C(C)C → CC(=O)O[CH-]C(C)C: 1.66 ± 0.01
CC(=O)C([O-])c1ccco1 → CC(=O)O[CH-]c1ccco1: 0.83 ± 0.02
CC(=O)C([O-])c1ccncc1 → CC(=O)OC=C1C=C[N-]C=C1: 0.58 ± 0.03
C=CC([O-])C(C)=O → [CH2-]/C=C/OC(C)=O: 0.88 ± 0.01
CC(=O)C([O-])F → CC(=O)O[CH-]F: 2.14 ± 0.02